Isomers by computed energy, kcal/mol (gas phase, no zero-point energy; best shapes found; machine-learned potential, ±0.7 kcal/mol)

| isomer | energy |
|---|---|
| CNC(=O)/N=C\C(=N)CO | 0.0 |
| C/N=C1\N=CC(N)(CO)O1 | 3.0 |
| CN[C@]12N=C[C@](N)(CO1)O2 | 10.6 |
| C/N=C(O)\N=C/C(=N)CO | 17.1 |
| C=N/C(=N\C)OC(=N)CO | 20.9 |